Isomers, calculated energies in kcal/mol (gas phase, no zero-point energy; best shapes found; from a machine-learned potential, ±0.6 kcal/mol)

N=C1CC(=O)C(Cl)=N1 < N=C(CCl)N=C=C=O < O=C=C(Cl)/N=C1\CN1 ≈ O=C=C(Cl)NC1=NC1 < O=C/C(Cl)=N\C1=CN1
0.0, 52.9, 61.1, 61.1, 85.2

---

C=NCSC(=O)C=S < S=CC12OCN1CS2 < C=[N+]1COC1([S-])C=S
0.0, 28.9, 41.0